[3+2] cycloaddition, calculated (gas phase, electronic energies; relative to the pair in contact; closed-shell steps only; ±0.6 kcal/mol)

barrier, reaction energy in kcal/mol
- C=C[O-].[N-]=[N+]=COC(F)(F)F → [O-][C@H]1C[C@H](OC(F)(F)F)N=N1: 17.8, -32.4
- C=C[O-].C=[N+]=[N-] → [O-]C1CCN=N1: 24.5, -18.5
- C=[N+]=[N-].[N-]=[N+]=[N-] → [CH2-]n1nnnn1: 30.5, 3.4
- C=[N+]=[N-].[CH2-]C#N → C=C1CN=N[N-]1: 36.3, -20.1
- [N-]=[N+]=Cc1ccncc1.[N-]=[N+]=[N-] → [N-]=[N+]=CC1=CC=N[C@H]2[N-]N=N[C@@H]12: 43.4, 32.4
- [N-]=[N+]=CC(N)=O.[N-]=[N+]=[N-] → [N-]=[N+]=CC1(N)[N-]N=NO1: 56.2, 52.2
- C=[N+]=[N-].O=P([O-])(O)O → [O-]P1(O)(O)CN=NO1: 56.2, 46.7
- O=P([O-])(O)O.[N-]=[N+]=CC(F)F → [O-]P1(O)(O)ON=NC1C(F)F: 57.3, 44.9